Calculated start, saddle point and product (gas phase, no zero-point energy; from a machine-learned potential, ±2 kcal/mol)

C=NSC(=C)[BH2-][O+]1OCC1C → BOC(C)C[O-].C=C=[S+]N=C

23
reactant, positions in Å
C 0.939 1.665 -0.290
C 1.581 0.649 -1.180
C 2.803 -0.104 -0.709
O 2.233 -1.341 -1.202
O 0.890 -0.686 -1.295
H 1.634 2.503 -0.214
H 0.005 2.028 -0.708
H 0.755 1.266 0.703
H 1.674 0.990 -2.208
H 3.747 0.113 -1.200
H 2.902 -0.135 0.375
B -0.063 -1.239 -0.068
C -1.429 -0.452 -0.367
C -1.944 -0.249 -1.590
S -2.274 0.336 0.959
N -1.907 -0.724 2.224
C -2.391 -0.451 3.372
H -0.089 -2.410 -0.308
H 0.513 -0.938 0.940
H -2.871 0.290 -1.752
H -1.435 -0.634 -2.465
H -3.020 0.415 3.583
H -2.162 -1.130 4.184

23
transition state, 10.8 kcal/mol above the reactant
C 0.959 1.643 -0.235
C 1.516 0.577 -1.135
C 2.790 -0.106 -0.730
O 2.541 -1.330 -1.399
O 0.708 -0.671 -1.244
H 1.687 2.455 -0.201
H 0.023 2.043 -0.619
H 0.801 1.275 0.776
H 1.584 0.919 -2.165
H 3.702 0.359 -1.111
H 2.854 -0.240 0.353
B 0.031 -1.249 -0.071
C -1.425 -0.437 -0.392
C -1.973 -0.332 -1.616
S -2.162 0.401 0.922
N -1.939 -0.717 2.177
C -2.390 -0.373 3.320
H -0.156 -2.418 -0.248
H 0.496 -0.921 0.985
H -2.964 0.081 -1.759
H -1.437 -0.694 -2.481
H -2.887 0.575 3.527
H -2.267 -1.078 4.133

23
product, -1.2 kcal/mol relative to the reactant
C 1.081 1.482 -0.864
C 1.692 0.191 -1.371
C 2.957 -0.154 -0.591
O 3.601 -1.281 -1.004
O 0.757 -0.888 -1.353
H 1.789 2.303 -0.980
H 0.180 1.719 -1.427
H 0.816 1.397 0.190
H 1.969 0.300 -2.420
H 3.640 0.707 -0.566
H 2.689 -0.351 0.462
B 0.241 -1.382 -0.204
C -1.934 -0.003 -0.138
C -2.439 0.079 -1.355
S -2.281 0.691 1.351
N -2.165 -0.679 2.358
C -2.381 -0.465 3.597
H -0.465 -2.332 -0.306
H 0.588 -0.964 0.864
H -3.422 0.503 -1.539
H -1.883 -0.307 -2.200
H -2.626 0.510 4.020
H -2.316 -1.314 4.264

Bond lengths, start to saddle to product (Å; atoms in order): O4–O5 1.50, 1.95, 2.89; B12–C13 1.60, 1.70, 2.58


ClC1=CC=C=N1 → [C-]#[N+]C1(Cl)C=C1 ([1,3] shift of a group)

8
reactant, positions in Å
Cl -1.338 2.240 -0.313
C -0.276 0.918 -0.308
N 1.050 1.064 -0.500
C 1.433 -0.034 0.109
C 0.532 -1.139 0.143
C -0.644 -0.418 0.122
H 0.715 -2.155 0.436
H -1.626 -0.712 0.456

8
transition state, 43.4 kcal/mol above the reactant
Cl -0.883 1.966 0.523
C -0.131 0.657 -0.334
N 1.079 0.967 -0.977
C 1.661 0.215 -0.129
C 0.186 -0.889 0.542
C -0.802 -0.651 -0.270
H 0.516 -1.510 1.353
H -1.781 -0.988 -0.565

8
product, -9.9 kcal/mol relative to the reactant
Cl -0.664 1.956 0.619
C -0.011 0.395 0.090
N 1.301 0.564 -0.389
C 2.393 0.704 -0.791
C -0.430 -0.850 0.740
C -0.894 -0.639 -0.458
H -0.358 -1.441 1.633
H -1.494 -0.923 -1.302

Bond lengths, start to saddle to product (Å; atoms in order): C4–C5 1.43, 1.96, 3.57; C2–C5 2.25, 1.81, 1.47


O=C=C=C1C=NOC1 → O=C=C1C/C1=C\N=O ([1,5] shift of a group)

11
reactant, positions in Å
O 1.732 -3.197 0.545
C 1.343 -2.099 0.522
C 1.097 -0.828 0.650
C 0.236 0.103 0.222
C 0.223 1.508 0.564
N -0.733 2.159 -0.007
O -1.478 1.305 -0.794
C -0.933 -0.023 -0.708
H 0.908 2.020 1.217
H -1.700 -0.690 -0.319
H -0.635 -0.341 -1.705

11
transition state, 54.6 kcal/mol above the reactant
O 2.079 -2.752 1.404
C 1.468 -1.830 1.025
C 0.764 -0.870 0.560
C 0.117 0.269 0.206
C -0.095 1.608 0.378
N -1.032 2.157 -0.462
O -1.577 1.386 -1.277
C -0.568 -0.525 -0.768
H 0.380 2.265 1.084
H -1.474 -1.048 -0.500
H -0.138 -0.675 -1.745

11
product, 39.7 kcal/mol relative to the reactant
O 2.188 -2.368 1.626
C 1.444 -1.707 1.030
C 0.606 -0.979 0.357
C 0.004 0.257 0.082
C -0.118 1.561 0.343
N -1.021 2.406 -0.373
O -1.674 1.854 -1.243
C -0.441 -0.876 -0.734
H 0.451 2.068 1.106
H -1.416 -1.300 -0.531
H -0.099 -0.932 -1.759

Bond lengths, start to saddle to product (Å; atoms in order): O7–C8 1.44, 2.22, 3.04; C3–C8 2.57, 1.91, 1.52